Isomers by computed energy, kcal/mol (electronic energies, gas phase; best shapes found; from a machine-learned potential, ±0.6 kcal/mol)

CC1=CCC(C)N1C < C/N=C(\C)C=C(C)C < C/C=C/C=C(/C)NC < C/N=C(\C)[C@H]1C[C@@H]1C
0.0, 9.6, 11.4, 16.9

CC(=O)OC/C(O)=C/C(=O)N(C)C < CC(=O)OCC(=O)/C=C(\O)N(C)C < CC(=O)O/C=C(\O)CC(=O)N(C)C
0.0, 3.4, 10.3